Isomers by computed energy, kcal/mol (gas phase, no zero-point energy; best shapes found; from a machine-learned potential)

| isomer | energy |
|---|---|
| CCC1CCN=C1CO | 0.0 |
| C=N[C@H]1COC[C@@H]1CC | 18.4 ± 0.6 |
| C=C(CC)C1COCN1 | 18.8 ± 0.6 |
| C=NC(CO)C(=C)CC | 25.9 ± 0.6 |
| C=N[C@H]1CO[C@@]1(C)CC | 30.6 ± 0.6 |

| isomer | energy |
|---|---|
| C=C1CCC(C)(CC)C1 | 0.0 |
| C[C@H]1[C@]2(C)CC[C@@]1(C)C2 | 5.9 ± 0.4 |
| C=C(CC)CC(=C)CC | 15.1 ± 0.4 |
| C=C(C)CCC(=C)CC | 15.2 ± 0.4 |

| isomer | energy |
|---|---|
| CC(C)=C/C=N/N | 0.0 |
| C=C(C)C(C)N=N | 8.8 ± 0.5 |
| CC(C)=CCN=N | 9.9 ± 0.5 |
| C=C(C)C1CN1N | 26.0 ± 0.5 |

| isomer | energy |
|---|---|
| N[C@H]1O[C@@H]2CO[SiH2]C[C@H]2O1 | 0.0 |
| NC(O)OC1=CC[SiH2]OC1 | 8.4 ± 0.7 |
| NC(O)OC1=C[CH-][SiH2][OH+]C1 | 78.3 ± 0.7 |